CC(=O)Nc1ccc[nH]1 with 5 partners: lowest calculated barriers found (gas phase, electronic energies; reactants and products apart; ±0.8 kcal/mol)

methyl azide: CC(=O)N[C@]12NC=C[C@H]1N=NN2C, barrier 29 kcal/mol, ΔE -7 kcal/mol
methanethiol: CSC1(NC(C)=O)C=CCN1, barrier 35 kcal/mol, ΔE 6 kcal/mol
hydrogen fluoride: CC(O)(F)Nc1ccc[nH]1, barrier 29 kcal/mol, ΔE 4 kcal/mol
silane: CC(=O)NC1([SiH3])C=CCN1, barrier 40 kcal/mol, ΔE 0 kcal/mol
performic acid: CC(=O)/N=C1\NC=CC1O.O=CO, barrier 13 kcal/mol, ΔE -47 kcal/mol